Calculated start, saddle point and product (electronic energies, gas phase; ±2 kJ/mol)

CN[C@H]1S[C@](C)(ONO)[C@H]1C → C/N=C/[C@H](C)[C@](C)(S)ONO

25
reactant, positions in Å
C -0.773 -3.081 -1.639
N -0.118 -1.791 -1.795
C -0.565 -0.831 -0.857
S -0.187 -1.089 0.978
C 0.060 0.712 0.695
C 1.214 1.326 1.445
O -1.145 1.447 0.897
N -1.464 1.498 2.278
O -1.315 2.847 2.692
C 0.148 0.530 -0.833
C 1.567 0.484 -1.368
H -0.371 -3.783 -2.364
H -1.839 -2.966 -1.828
H -0.645 -3.498 -0.632
H 0.885 -1.901 -1.731
H -1.644 -0.724 -0.944
H 1.037 1.247 2.517
H 1.320 2.376 1.174
H 2.138 0.799 1.224
H -2.476 1.414 2.247
H -0.496 2.833 3.191
H -0.414 1.310 -1.349
H 2.053 1.451 -1.243
H 2.168 -0.264 -0.849
H 1.558 0.246 -2.431

25
transition state, 117 kJ/mol above the reactant
C -1.169 -2.791 -1.697
N -0.257 -1.665 -1.616
C -0.603 -0.489 -1.228
S 0.411 -1.241 1.357
C 0.266 0.445 0.780
C 1.259 1.398 1.424
O -1.083 1.002 0.921
N -1.395 1.195 2.284
O -1.613 2.592 2.458
C 0.379 0.516 -0.795
C 1.790 0.267 -1.301
H -0.869 -3.449 -2.506
H -2.175 -2.422 -1.871
H -1.127 -3.312 -0.741
H 0.727 -1.886 -1.509
H -1.661 -0.279 -1.159
H 1.076 1.397 2.497
H 1.153 2.411 1.028
H 2.274 1.043 1.269
H -2.344 0.840 2.336
H -0.804 2.875 2.893
H 0.017 1.502 -1.092
H 2.417 1.127 -1.080
H 2.224 -0.598 -0.798
H 1.803 0.115 -2.381

25
product, +11 kJ/mol relative to the reactant
C -1.616 -2.494 -1.959
N -0.468 -1.716 -1.532
C -0.666 -0.490 -1.278
S 1.056 -1.104 1.497
C 0.467 0.451 0.747
C 1.348 1.573 1.272
O -0.909 0.702 1.066
N -1.077 0.952 2.451
O -1.452 2.313 2.584
C 0.447 0.409 -0.797
C 1.783 0.045 -1.426
H -1.395 -2.953 -2.920
H -2.529 -1.896 -2.043
H -1.782 -3.298 -1.244
H 0.557 -1.906 0.545
H -1.659 -0.040 -1.377
H 1.339 1.579 2.360
H 0.971 2.527 0.900
H 2.377 1.439 0.947
H -1.959 0.484 2.628
H -0.655 2.724 2.927
H 0.177 1.428 -1.088
H 2.577 0.706 -1.084
H 2.057 -0.981 -1.196
H 1.709 0.138 -2.508

Bond lengths, start to saddle to product (Å; atoms in order): N2–H15 1.01, 1.01, 2.32; C3–S4 1.89, 2.88, 3.32; S4–H15 3.02, 2.95, 1.34


C[C@@H]1CC[C@]1(C)CBr → C[C@@H]1CC[C@](C)(Br)C1

21
reactant, positions in Å
C 2.077 0.625 0.013
C 0.615 0.748 0.383
C 0.116 0.193 1.733
C -1.196 -0.223 1.033
C -0.476 -0.116 -0.336
C -1.216 0.565 -1.468
C 0.113 -1.445 -0.758
Br -1.255 -2.744 -1.270
H 2.683 1.273 0.646
H 2.252 0.918 -1.024
H 2.443 -0.393 0.142
H 0.302 1.791 0.290
H 0.046 0.889 2.566
H 0.701 -0.671 2.050
H -1.624 -1.192 1.285
H -1.965 0.542 1.127
H -1.590 1.535 -1.142
H -2.062 -0.033 -1.805
H -0.554 0.725 -2.322
H 0.661 -1.928 0.046
H 0.755 -1.346 -1.628

21
transition state, 211 kJ/mol above the reactant
C 2.348 0.440 0.192
C 0.849 0.582 0.330
C 0.155 0.153 1.621
C -1.224 -0.181 1.022
C -0.802 -0.176 -0.427
C -1.528 0.607 -1.451
C 0.294 -0.948 -0.743
Br -1.359 -2.952 -1.524
H 2.815 1.162 0.866
H 2.689 0.658 -0.817
H 2.687 -0.555 0.473
H 0.526 1.569 0.003
H 0.146 0.930 2.384
H 0.643 -0.727 2.038
H -1.638 -1.149 1.298
H -1.961 0.595 1.213
H -1.852 1.574 -1.070
H -2.409 0.006 -1.693
H -0.948 0.722 -2.363
H 0.667 -1.693 -0.061
H 0.723 -0.902 -1.730

21
product, -80 kJ/mol relative to the reactant
C 2.452 0.448 0.528
C 0.963 0.453 0.231
C 0.087 0.102 1.438
C -1.252 -0.398 0.858
C -0.991 -0.616 -0.649
C -1.662 0.446 -1.502
C 0.529 -0.595 -0.792
Br -1.698 -2.356 -1.242
H 2.701 1.190 1.286
H 3.036 0.671 -0.365
H 2.760 -0.531 0.899
H 0.681 1.443 -0.138
H -0.036 0.939 2.124
H 0.574 -0.703 1.993
H -1.571 -1.319 1.339
H -2.052 0.330 0.987
H -1.293 1.430 -1.203
H -2.741 0.429 -1.359
H -1.446 0.298 -2.558
H 0.941 -1.563 -0.500
H 0.844 -0.385 -1.813

Changing bonds at start, saddle and product (Å; atoms numbered as listed): C2–C5 1.57, 1.97, 2.40; C7–Br8 1.95, 2.71, 2.88; C2–C7 2.52, 1.95, 1.53; C5–Br8 2.89, 3.04, 1.97


CCCC1(O)CC1(C)C → CCCC(=O)C(C)(C)C

25
reactant, positions in Å
C -3.203 0.782 1.150
C -2.023 0.993 0.212
C -1.002 -0.134 0.315
C 0.193 0.076 -0.581
O -0.140 0.099 -1.949
C 1.324 0.971 -0.143
C 1.536 -0.525 -0.282
C 2.373 -1.006 -1.441
C 1.736 -1.337 0.974
H -3.935 1.583 1.059
H -2.872 0.746 2.188
H -3.707 -0.160 0.931
H -2.392 1.062 -0.814
H -1.532 1.942 0.439
H -1.475 -1.083 0.049
H -0.675 -0.216 1.352
H -0.597 0.925 -2.122
H 1.768 1.605 -0.897
H 1.284 1.388 0.855
H 2.159 -2.053 -1.658
H 2.179 -0.430 -2.340
H 3.432 -0.924 -1.191
H 2.801 -1.399 1.204
H 1.364 -2.354 0.844
H 1.239 -0.901 1.839

25
transition state, 278 kJ/mol above the reactant
C -3.263 0.666 1.136
C -2.097 0.883 0.183
C -1.041 -0.202 0.328
C 0.070 -0.099 -0.683
O -0.299 0.164 -1.954
C 1.307 1.052 -0.264
C 1.452 -0.496 -0.344
C 2.301 -0.982 -1.495
C 1.758 -1.201 0.958
H -4.009 1.452 1.033
H -2.931 0.654 2.175
H -3.755 -0.287 0.935
H -2.440 0.898 -0.850
H -1.634 1.856 0.377
H -1.494 -1.179 0.125
H -0.659 -0.231 1.347
H 0.288 1.148 -1.253
H 1.944 1.542 -0.997
H 1.242 1.511 0.712
H 2.196 -2.062 -1.605
H 1.989 -0.517 -2.427
H 3.351 -0.760 -1.306
H 2.831 -1.158 1.144
H 1.469 -2.251 0.904
H 1.257 -0.751 1.811

25
product, -90 kJ/mol relative to the reactant
C -3.247 0.795 1.166
C -2.171 0.686 0.096
C -1.147 -0.400 0.422
C -0.156 -0.568 -0.716
O -0.562 -0.874 -1.817
C 1.508 1.119 0.031
C 1.327 -0.325 -0.450
C 2.120 -0.547 -1.730
C 1.811 -1.293 0.633
H -3.962 1.581 0.925
H -2.813 1.025 2.139
H -3.795 -0.141 1.258
H -2.617 0.459 -0.871
H -1.656 1.644 -0.011
H -1.663 -1.356 0.538
H -0.650 -0.179 1.366
H 1.174 1.829 -0.726
H 2.564 1.304 0.228
H 0.959 1.314 0.951
H 2.013 -1.571 -2.082
H 1.776 0.112 -2.524
H 3.177 -0.351 -1.544
H 2.880 -1.147 0.793
H 1.656 -2.330 0.330
H 1.306 -1.133 1.584

Bond lengths, start to saddle to product (Å; atoms in order): C4–C6 1.51, 1.74, 2.48; O5–H17 0.96, 1.34, 3.39; C6–H17 2.76, 1.42, 1.09